Loss of formaldehyde, calculated barrier and reaction energy (electronic energies, gas phase; products apart; closed-shell steps only; from a machine-learned potential)

barrier, reaction energy in kJ/mol
- CC(C)OC(=O)CNCO → C=O.CC(C)OC(=O)CN: 179 ± 3, 67 ± 3
- CO[C@@H](SC)[C@H](O)CO → C=O.COC(CO)SC: 447 ± 3, 85 ± 3
- CNC(N)(CO)CO → C=O.CNC(N)CO: 403 ± 2, 91 ± 2
- C=C(CO)C(=O)Cl → C=CC(=O)Cl.C=O: 397 ± 2, 88 ± 2
- CCOS/C=N\CO → C=O.CCOSC=N: 205 ± 2, 71 ± 2
- COP(=O)(OC)OCF → C=O.CO[PH](=O)OCF: 428 ± 3, 189 ± 3
- CC(O)(C#CF)CO → C=O.CC(O)=C=CF: 177 ± 2, 16 ± 2
- CC1(C(=O)CO)CC1 → C=O.CC1(C=O)CC1: 442 ± 1, 107 ± 1
- BC(=C)C(BC)(CC)CO → B/C(C)=C(\BC)CC.C=O: 187 ± 3, 61 ± 3
- CC/C=C(\S)N(CO)C(=O)Cl → C=O.CC/C=C(\S)NC(=O)Cl: 255 ± 3, 71 ± 3